Partners for N=C=NCc1cccs1: lowest computed barriers found (gas phase, electronic energies; relative to separate molecules; ±0.8 kcal/mol)

furan: N=C=NC[C@]12C=C[C@H](S1)[C@H]1OC=C[C@H]12, barrier 35.2 kcal/mol, ΔE 5.6 kcal/mol
hydrogen bromide: N/C(Br)=N/Cc1cccs1, barrier 4.6 kcal/mol, ΔE -20.4 kcal/mol
hydrogen chloride: N=C(Cl)NCc1cccs1, barrier 15.4 kcal/mol, ΔE -19.9 kcal/mol
methyl vinyl ether: COC(C)C(=N)/N=C/c1cccs1, barrier 37.6 kcal/mol, ΔE -27.7 kcal/mol
methanethiol: CS/C(N)=N\Cc1cccs1, barrier 30.0 kcal/mol, ΔE -22.5 kcal/mol